Isomers, calculated energies in kcal/mol (gas phase, electronic energies; best shapes found; machine-learned potential, ±0.8 kcal/mol)

| isomer | energy |
|---|---|
| CC(=O)/C=C(/CCP)C(=N)O | 0.0 |
| C/N=C(O)\C(=C/C=O)CCP | 9.3 |
| C/N=C(O)/C(=C\C=O)CCP | 11.5 |
| O=C1CN[C@]2(O)[C@@H](CCP)[C@H]12 | 11.6 |
| CN/C(O)=C(\C=C=O)CCP | 20.4 |
| C/N=C(\O)C1(CCP)CC1=O | 31.4 |

---

| isomer | energy |
|---|---|
| C=C1C(=O)[C@H](C)C[C@@H]1SC | 0.0 |
| C=C(SC)C(=C)C(=O)CC | 16.7 |
| CCC(=O)C1=C(SC)CC1 | 17.5 |
| C=C(SC)C(=C)/C(O)=C\C | 28.4 |
| C=C(SC)[C@]1(C)C(=O)[C@H]1C | 38.4 |